Substituent effects on [R]CC(=O)O with phenol (addition), computed (gas phase, no zero-point energy; relative to separate molecules; lowest routes found)

R = chloro: O=C(O)CCl.Oc1ccccc1 → O=C(CCl)OC1CC=CC=C1O

R,barrier / eV,reaction energy / eV
trifluoromethoxy,2.07 ± 0.05,0.66 ± 0.05
bromo,2.08 ± 0.04,0.75 ± 0.04
fluoro,2.14 ± 0.04,0.65 ± 0.04
chloro,2.23 ± 0.04,0.77 ± 0.04
H,2.23 ± 0.02,0.65 ± 0.02